[R]C(C)=C=O with phosphine (addition): computed barriers against R (gas phase, no zero-point energy; relative to separate molecules; lowest routes found; machine-learned potential)

R = propynyl: CC#CC(C)=C=O.P → CC#CC(C)C(=O)P

barrier, reaction energy (kJ/mol)
difluoromethyl: 192 ± 2, -114 ± 2
methoxymethyl: 207 ± 2, -111 ± 2
2-furyl: 209 ± 3, -106 ± 3
propynyl: 214 ± 2, -105 ± 2
hydroxymethyl: 210 ± 2, -120 ± 2
carboxy: 216 ± 2, -81 ± 2
H: 179 ± 1, -115 ± 2
bromo: 170 ± 2, -135 ± 2
oxiranyl: 201 ± 2, -114 ± 2
2-thienyl: 168 ± 3, -109 ± 3